Easiest reactions found, calculated (electronic energies, gas phase; relative to separate molecules; products apart, ions in contact; closed-shell steps only; machine-learned potential)

From C/C=C(\Cl)C(P)/N=C/C
→ CC#N.CC/C(Cl)=C\P: barrier 44.1 ± 0.6 kcal/mol, reaction energy -1.4 ± 0.6 kcal/mol
→ CC#N.CC/C(Cl)=C/P: barrier 44.7 ± 0.6 kcal/mol, reaction energy -2.6 ± 0.6 kcal/mol
→ C/C=C(\Cl)C1PN1CC: barrier 58.6 ± 0.7 kcal/mol, reaction energy 1.2 ± 0.6 kcal/mol
→ C=CNC(P)/C(Cl)=C/C: barrier 69.6 ± 0.6 kcal/mol, reaction energy 5.0 ± 0.6 kcal/mol  ([1,3] hydrogen shift)

* * *

From C=COC1=C(Cl)C1C
→ C=CO[C]/C(Cl)=C\C: barrier 22.9 ± 0.6 kcal/mol, reaction energy 1.4 ± 0.6 kcal/mol  (ring opening)
→ C#C.C[C@@H]1C(=O)[C@@H]1Cl: barrier 58.6 ± 0.6 kcal/mol, reaction energy 10.4 ± 0.6 kcal/mol  (loss of acetylene)
→ C=C.CC1=C(Cl)C1=O: barrier 76.8 ± 0.6 kcal/mol, reaction energy -8.3 ± 0.6 kcal/mol  (loss of ethylene)

* * *

From CN(C)/N=C/N.CNOC(=O)Cl
→ CN(C)NC(N)N(C)OC(=O)Cl: barrier 43.7 ± 0.8 kcal/mol, reaction energy -11.2 ± 0.8 kcal/mol  (addition)
→ CNOC(O)(Cl)N/C=N/N(C)C: barrier 47.1 ± 0.8 kcal/mol, reaction energy -2.4 ± 0.8 kcal/mol  (addition)

* * *

From C=C(CO)OP.NCCC(=O)S
→ NCCC(O)(S)C/C(=C\O)OP: barrier 38.8 ± 0.8 kcal/mol, reaction energy -5.2 ± 0.8 kcal/mol  (addition)
→ C=C(COC(=O)CCN)OP.S: barrier 44.2 ± 0.8 kcal/mol, reaction energy -8.3 ± 0.8 kcal/mol
→ C=C(CO)OPOC(S)CCN: barrier 46.2 ± 0.8 kcal/mol, reaction energy -23.3 ± 0.8 kcal/mol  (addition)
→ C=C(CO)OPC(=O)CCN.S: barrier 59.8 ± 0.8 kcal/mol, reaction energy 1.2 ± 0.8 kcal/mol
→ NCCC(=O)SCC(CO)OP: barrier 61.8 ± 0.9 kcal/mol, reaction energy -22.0 ± 0.8 kcal/mol  (addition)

* * *

From CCC1CC/C1=C(/O)NN
→ CC[C@@H]1CC[C@H]1C(=O)NN: barrier 43.9 ± 0.7 kcal/mol, reaction energy -26.7 ± 0.7 kcal/mol  ([1,3] hydrogen shift)
→ CC[C@@H]1CC[C@H]1/C(O)=N/N: barrier 57.3 ± 0.7 kcal/mol, reaction energy -19.6 ± 0.7 kcal/mol  ([1,3] hydrogen shift)
→ CC.NNC(=O)C1=CCC1: barrier 63.6 ± 0.7 kcal/mol, reaction energy 0.0 ± 0.7 kcal/mol  (loss of ethane)
→ CCC1CCC1=C=NN.O: barrier 67.9 ± 0.7 kcal/mol, reaction energy 20.6 ± 0.7 kcal/mol  (loss of water)

* * *

From CC(=N)[SiH3].NC(=C=S)CCl
→ CC(=N)[SiH2]S/C=C(/N)CCl: barrier 18.6 ± 0.7 kcal/mol, reaction energy -53.8 ± 0.7 kcal/mol  (addition)

* * *

From CO[C@@H](O)C[C@@](C)(N)Cl
→ COC(O)CC(C)=[NH2+].[Cl-]: barrier 24.6 ± 0.6 kcal/mol, reaction energy 7.6 ± 0.6 kcal/mol  (dissociation)
→ CC(N)(Cl)CC=O.CO: barrier 46.6 ± 0.6 kcal/mol, reaction energy 17.5 ± 0.6 kcal/mol  (loss of methanol)
→ C=C(N)CC(O)OC.Cl: barrier 86.0 ± 0.6 kcal/mol, reaction energy 20.8 ± 0.6 kcal/mol  (loss of hydrogen chloride)
→ CC(C)(N)Cl.COC=O: barrier 90.8 ± 0.6 kcal/mol, reaction energy 0.9 ± 0.6 kcal/mol
→ C.CC(N)(Cl)CC(=O)O: barrier 103.8 ± 0.6 kcal/mol, reaction energy -17.4 ± 0.6 kcal/mol  (loss of methane)
→ CC(=N)Cl.COC(C)O: barrier 106.5 ± 0.6 kcal/mol, reaction energy 19.1 ± 0.6 kcal/mol

* * *

From CC1(C)C[BH2-][PH](=[OH+])C1
→ CC1(C)CBP(O)C1.[H][H]: barrier 62.2 ± 0.6 kcal/mol, reaction energy 30.5 ± 0.6 kcal/mol  (loss of hydrogen)
→ BP(O)CC(C)(C)C: barrier 64.5 ± 0.6 kcal/mol, reaction energy 17.9 ± 0.6 kcal/mol
→ C[BH2-][PH](=[OH+])C=C(C)C: barrier 98.1 ± 0.6 kcal/mol, reaction energy 13.7 ± 0.6 kcal/mol

* * *

From CC1(C)C=NC1OCN
→ CC(C)=C/N=C/OCN: barrier 29.2 ± 0.6 kcal/mol, reaction energy -17.6 ± 0.6 kcal/mol  (ring opening)
→ CC(C)(C=O)/C=N/CN: barrier 53.4 ± 0.7 kcal/mol, reaction energy -17.4 ± 0.6 kcal/mol
→ C=N.CC1(C)C=NC1O: barrier 53.9 ± 0.6 kcal/mol, reaction energy 19.1 ± 0.6 kcal/mol
→ C#N.CC(C)=COCN: barrier 60.2 ± 0.6 kcal/mol, reaction energy 1.3 ± 0.6 kcal/mol  (retro-[2+2] cycloaddition)
→ C.CC1=CN=C1OCN: barrier 100.6 ± 2.2 kcal/mol, reaction energy 40.3 ± 0.6 kcal/mol  (loss of methane)

* * *

From C=C(Cl)C1(CC)CCO1
→ C=C(Cl)C(=C)CC.C=O: barrier 58.7 ± 2.1 kcal/mol, reaction energy 13.0 ± 0.6 kcal/mol  (retro-[2+2] cycloaddition)
→ C/C(Cl)=C1/CCO1.C=C: barrier 60.6 ± 0.7 kcal/mol, reaction energy 26.4 ± 0.7 kcal/mol  (loss of ethylene)
→ C=C(Cl)/C(=C\C)CCO: barrier 64.3 ± 0.6 kcal/mol, reaction energy -6.4 ± 0.6 kcal/mol
→ C=C(Cl)/C(=C/C)CCO: barrier 66.6 ± 0.7 kcal/mol, reaction energy -6.5 ± 0.6 kcal/mol
→ C=C.C=C(Cl)C(=O)CC: barrier 67.8 ± 0.6 kcal/mol, reaction energy 6.3 ± 0.6 kcal/mol  (retro-[2+2] cycloaddition)
→ C#CC1(CC)CCO1.Cl: barrier 78.4 ± 0.6 kcal/mol, reaction energy 34.5 ± 0.6 kcal/mol  (loss of hydrogen chloride)

* * *

From CN/C(Br)=N/C(O)F
→ Br.CN=C=NC(O)F: barrier 32.4 ± 0.6 kcal/mol, reaction energy 22.8 ± 0.6 kcal/mol  (loss of hydrogen bromide)
→ CN/C(Br)=N/C=O.F: barrier 38.0 ± 0.6 kcal/mol, reaction energy 7.7 ± 0.6 kcal/mol  (loss of hydrogen fluoride)
→ CNC(=N)Br.O=CF: barrier 45.1 ± 0.6 kcal/mol, reaction energy 8.0 ± 0.6 kcal/mol
→ C/N=C(\Br)NC(O)F: barrier 49.5 ± 0.6 kcal/mol, reaction energy -0.5 ± 0.6 kcal/mol  ([1,3] hydrogen shift)
→ CNC(O)(Br)/N=C\F: barrier 65.2 ± 0.6 kcal/mol, reaction energy 11.0 ± 0.6 kcal/mol  ([1,3] shift of a group)

* * *

From C=CCN(CO)C(C)(C)F
→ C=CCNC(C)(C)F.C=O: barrier 43.8 ± 0.7 kcal/mol, reaction energy 14.6 ± 0.7 kcal/mol  (loss of formaldehyde)
→ C=CC.CC(C)(F)/N=C\O: barrier 60.8 ± 0.7 kcal/mol, reaction energy -1.0 ± 0.7 kcal/mol  (loss of propene)
→ CC(C)(F)N1CCCOC1: barrier 71.7 ± 0.8 kcal/mol, reaction energy -13.2 ± 0.7 kcal/mol
→ C=C(C)F.C=CCNCO: barrier 74.0 ± 0.7 kcal/mol, reaction energy 23.4 ± 0.7 kcal/mol
→ C[C@@H]1CN(CO)[C@](C)(F)C1: barrier 93.1 ± 0.7 kcal/mol, reaction energy -25.3 ± 0.7 kcal/mol